Calculated barriers (gas phase, electronic energies; closed-shell steps only; machine-learned potential)

Reactions of CBP1C=N[SiH](O)C(C)=C1

| product | barrier (kcal/mol) | kind |
|---|---|---|
| CB1P2C=N[Si@@H](O)[C@]1(C)C2 | 36.5 ± 0.7 |  |
| [C-]#[N+][SiH](O)/C(C)=C\PBC | 54.3 ± 0.7 |  |
| CBP1C=N[Si@@H]2O[C@]2(C)C1 | 73.3 ± 0.7 |  |
| C=C1[C@@H]2[C@H](N[Si@H]1O)P2BC | 82.5 ± 0.8 |  |

Reactions of C#COC(=O)C(C)(C)/C=C/[SiH3]

| product | barrier (kcal/mol) | kind |
|---|---|---|
| CC(C)=CC([SiH3])C=C=O.[C-]#[O+] | 55.1 ± 0.8 | loss of carbon monoxide |

Reactions of FC(=S)ON1[C@@H]2OC[C@@]21F

| product | barrier (kcal/mol) | kind |
|---|---|---|
| FC1=NC(F)OC1.O=C=S | 6.5 ± 0.7 |  |

Reactions of C[C@@H]1C[C@H](S)C[C@@H]1O

| product | barrier (kcal/mol) | kind |
|---|---|---|
| C[C@H](O)[C@H](C)CC=S | 74.6 ± 0.6 |  |
| CC(C)C(O)CC=S | 75.4 ± 0.6 |  |
| CCCC(S)CC=O | 88.8 ± 0.6 |  |

Reactions of NC1=C=C(CO)N=C1

| product | barrier (kcal/mol) | kind |
|---|---|---|
| NC1=CC(C[O-])=[N+]=C1 | 22.1 ± 2.1 | [1,4] hydrogen shift |
| N=C1C=NC(CO)=C1 | 31.8 ± 0.6 | [1,3] hydrogen shift |
| NC1=C/C(=C/O)N=C1 | 33.8 ± 0.6 | [1,3] hydrogen shift |
| C#[N+][C-](C#CN)CO | 43.2 ± 0.7 | ring opening |
| N=C=C(N)C#CCO | 76.0 ± 0.7 |  |

Reactions of NC1(N)[N-][N+]#CO1

| product | barrier (kcal/mol) | kind |
|---|---|---|
| [C-]#[O+].[N-]=[N+]=C(N)N | 1.3 ± 0.5 | retro-[3+2] cycloaddition |
| [N-]=N[C]OC(N)=[NH2+] | 43.4 ± 2.1 | ring opening |

Reactions of N#C[C@@H]1C[C@H]1[C@H](N)O

| product | barrier (kcal/mol) | kind |
|---|---|---|
| N.N#C[C@@H]1C[C@H]1C=O | 39.0 ± 0.6 | loss of ammonia |
| N#C[C@@H]1C[C@H]1C=N.O | 56.5 ± 0.6 | loss of water |
| N#CC1CC1.NC=O | 75.2 ± 0.6 |  |
| N=C=C1C[C@H]1[C@H](N)O | 106.0 ± 0.6 |  |

Reactions of C=C(Br)CONC

| product | barrier (kcal/mol) | kind |
|---|---|---|
| C=C(Br)CO.C=N | 56.9 ± 0.5 |  |
| C=C(Br)C=O.CN | 58.1 ± 0.5 | loss of methylamine |
| Br.C=C=CONC | 70.4 ± 0.5 | loss of hydrogen bromide |

Reactions of C=C(N)C1(OC)OC1=S

| product | barrier (kcal/mol) | kind |
|---|---|---|
| C=C(N)C1(OC)SC1=O | 12.3 ± 0.6 | [1,3] shift of a group |
| COC1=C(N)CC(=S)O1 | 50.6 ± 0.6 | [1,3] shift of a group |
| C/C(N)=C1/OC1=S.C=O | 65.0 ± 0.6 | loss of formaldehyde |
| COC1(C(C)=N)OC1=S | 67.3 ± 0.6 | [1,3] hydrogen shift |
| C=C=N.CO.[S-]C1=C=[O+]1 | 96.9 ± 0.6 |  |

Reactions of CNC(S)C(C)(C)CO

| product | barrier (kcal/mol) | kind |
|---|---|---|
| C[NH2+]C([S-])C(C)(C)CO | 27.3 ± 0.6 | [1,3] hydrogen shift |
| C/N=C/C(C)(C)CO.S | 35.6 ± 0.6 | loss of hydrogen sulfide |
| CC(C)CO.CNC=S | 72.3 ± 0.6 |  |
| C=O.CNC(S)C(C)C | 92.8 ± 0.6 | loss of formaldehyde |
| CC1(C)CCNC1S.O | 100.0 ± 0.6 | loss of water |

Reactions of [C]1C=NC=C=N1

| product | barrier (kcal/mol) | kind |
|---|---|---|
| C#N.[C-]#[N+]C#C | 26.9 ± 0.4 | retro-[4+2] cycloaddition |

Reactions of CC/C=C(\NC)C(C)(O)F

| product | barrier (kcal/mol) | kind |
|---|---|---|
| CCC[C@@]1(NC)O[C@@]1(C)F | 44.6 ± 0.7 |  |
| CC/C=C(\NC)C(C)=O.F | 46.4 ± 0.7 | loss of hydrogen fluoride |
| C/C=C\C(=N\C)C(C)(O)F.[H][H] | 69.2 ± 0.7 | loss of hydrogen |
| C.C=C/C(=N/C)C(C)(O)F | 70.3 ± 0.7 | loss of methane |
| C.C/C=C/C(=N)C(C)(O)F | 74.2 ± 2.1 | loss of methane |
| CC(=O)F.CC/C=C\NC | 89.6 ± 0.7 |  |
| C/C=C/C(NC)=C(\C)F.O | 90.9 ± 0.7 | loss of water |